Calculated relative energies of isomers, kcal/mol (gas phase, electronic energies; best shapes found; ±0.5 kcal/mol)

N=C1C=CCC=C1 < NC1=C=CCC=C1 < NC1=CCCC#C1
0.0, 48.0, 64.0